Lowest calculated barriers found (gas phase, no zero-point energy; relative to the pair in contact; products in contact; closed-shell steps only; from a machine-learned potential)

Start: CC#CCC(C)=[OH+].O

| product | reaction energy (kcal/mol) | barrier (kcal/mol) | kind |
|---|---|---|---|
| CC#CCC(C)(O)[OH2+] | 7.6 ± 0.3 | 32.7 ± 0.3 | addition |

* * *

Start: C=[N+]([O-])[O-].O=C1C=C(Cc2ccccc2)C(=O)O1

| product | reaction energy (kcal/mol) | barrier (kcal/mol) | kind |
|---|---|---|---|
| O=C1OC([O-])=CC1(Cc1ccccc1)C[N+](=O)[O-] | -15.4 ± 1.3 | 3.8 ± 1.3 | addition |

* * *

Start: C=C/C=C/N(C)C.C=[N+]([O-])[O-]

| product | reaction energy (kcal/mol) | barrier (kcal/mol) | kind |
|---|---|---|---|
| C=C[C@@H](CN=O)[C@H]([O-])N(C)C | -7.8 ± 0.8 | 33.1 ± 0.8 |  |
| CN(C)C[N+](=O)[O-].[CH-]=CC=C | 49.2 ± 0.8 | 73.7 ± 2.1 | substitution at nitrogen |
| C=C/C=C/[N+](C)(C)[O-].C=N[O-] | 58.2 ± 0.8 | 82.8 ± 0.8 | substitution at oxygen |

* * *

Start: COc1ccc(CC#[NH+])cc1.O

| product | reaction energy (kcal/mol) | barrier (kcal/mol) | kind |
|---|---|---|---|
| COC1(O)C=CC(CC#[NH+])=CC1 | 39.4 ± 0.8 | 88.7 ± 0.9 | addition |